Computed reactions, easiest found (electronic energies, gas phase; reactants and products apart)

Reactions of C/C=C(/F)CS.N#CC1CP1
1. C=C[C@@](F)(CS)C(=N)[C@@H]1CP1; activation energy 40.2 ± 0.8 kcal/mol   energy change -7.9 ± 0.8 kcal/mol  (addition)
2. C[C@@H](C(=N)[C@H]1CP1)/C(F)=C/S; activation energy 40.4 ± 0.8 kcal/mol   energy change -11.1 ± 0.8 kcal/mol  (addition)
3. CC[C@@](F)(CS)P1C[C@H]1C#N; activation energy 41.4 ± 0.8 kcal/mol   energy change -25.5 ± 0.8 kcal/mol  (addition)
4. C[C@@H]1[C@H](C#N)CP[C@]1(F)CS; activation energy 49.7 ± 2.2 kcal/mol   energy change -41.7 ± 0.8 kcal/mol
Reactions of CC1(O)[SiH2]S1.O=C[S+]1[BH2-]C1
1. CC1(OC=O)[SiH2]S1.[BH2-]1C[SH+]1; activation energy 38.1 ± 0.7 kcal/mol   energy change -7.2 ± 0.7 kcal/mol
Reactions of C=CN(C)C(N)=C=CN
1. C=CN(C)C([NH-])=C=C[NH3+]; activation energy 33.0 ± 0.7 kcal/mol   energy change 32.4 ± 0.7 kcal/mol  ([1,5] hydrogen shift)
2. C/N=C\CC(N)C#CN; activation energy 45.6 ± 0.7 kcal/mol   energy change 6.1 ± 0.6 kcal/mol  ([3,3] sigmatropic shift)
3. C=CN(C)/C(N)=C/C=N; activation energy 49.7 ± 0.7 kcal/mol   energy change -28.2 ± 0.6 kcal/mol  ([1,3] hydrogen shift)
Reactions of C=C=C=C[C@@H](N)[C@H](N)S
1. C=C=C=C[C@@H](N)[C@H]([NH3+])[S-]; activation energy 31.5 ± 0.6 kcal/mol   energy change 15.9 ± 0.6 kcal/mol  ([1,3] hydrogen shift)
2. C=C=C/C=C\N.NC=S; activation energy 39.1 ± 0.7 kcal/mol   energy change -6.1 ± 0.6 kcal/mol
3. C=C=C=CC(N)C=N.S; activation energy 44.5 ± 0.6 kcal/mol   energy change 19.7 ± 0.6 kcal/mol  (loss of hydrogen sulfide)
4. C#CC=C.N=CC(N)S; activation energy 49.9 ± 0.6 kcal/mol   energy change 15.5 ± 0.6 kcal/mol
5. C=C=C=CCN.NC=S; activation energy 83.8 ± 0.6 kcal/mol   energy change 10.6 ± 0.6 kcal/mol